Calculated barriers (gas phase, electronic energies; closed-shell steps only)

C/C(Cl)=C(/CO)CF

| product | barrier (kcal/mol) |
|---|---|
| C=C(Cl)C(=C)CO.F | 61.8 ± 0.6 |
| C=C=C(CO)CF.Cl | 63.5 ± 0.6 |
| C=C(CF)C(C)(O)Cl | 70.7 ± 0.6 |
| C[C@H](Cl)[C@@]1(CF)CO1 | 75.9 ± 0.6 |

---

CCS[C@H]1OCC[C@@H]1F

| product | barrier (kcal/mol) |
|---|---|
| CCS[C@@H]1CCO[C@H]1F | 55.6 ± 0.6 |
| CCSC1C=CCO1.F | 62.0 ± 0.6 |
| CCSC1=CCCO1.F | 66.0 ± 0.7 |
| C=C.F[C@H]1CCO[C@@H]1S | 73.1 ± 0.8 |
| CC[S+]1[CH-]C(F)CCO1 | 82.1 ± 2.1 |
| C=C[C@H](F)[C@H](O)SCC | 85.1 ± 0.6 |
| CCSCCC(F)C=O | 91.1 ± 2.1 |

---

CCC([SiH3])Cl

| product | barrier (kcal/mol) |
|---|---|
| CCC[SiH2]Cl | 49.7 ± 0.3 |
| C/C=C/[SiH3].Cl | 54.6 ± 0.3 |
| CC([SiH3])CCl | 70.9 ± 0.4 |
| CCC=[SiH2].Cl | 71.7 ± 0.4 |
| ClC1CC[SiH2]1.[H][H] | 84.7 ± 0.3 |
| C=C[SiH3].CCl | 103.4 ± 2.0 |

---

C=CCCCCl

| product | barrier (kcal/mol) |
|---|---|
| C=CC.C=CCl | 59.8 ± 0.5 |
| C=CCC=C.Cl | 61.4 ± 0.4 |
| C1=CCCC1.Cl | 78.1 ± 0.4 |
| ClCC1CCC1 | 79.8 ± 2.1 |
| C[C@H]1C[C@@H]1CCl | 80.2 ± 2.0 |
| ClC1CCCC1 | 80.8 ± 0.4 |
| C=CC=C.CCl | 94.0 ± 2.0 |